Computed reactant, transition state and product (gas phase, no zero-point energy; ±0.03 eV)

CCC#CN(C)CC → C=C.CCC=C=NC (loss of ethylene)

21
reactant, positions in Å
C 1.22 0.27 -3.11
C 0.62 1.42 -2.31
C 0.37 1.08 -0.91
C 0.18 0.79 0.25
N -0.03 0.49 1.55
C 1.05 -0.26 2.18
C -1.38 -0.00 1.85
C -1.70 -1.36 1.24
H 2.17 -0.04 -2.67
H 0.55 -0.59 -3.10
H 1.39 0.56 -4.14
H -0.32 1.74 -2.76
H 1.28 2.29 -2.36
H 0.85 -0.32 3.25
H 1.16 -1.27 1.78
H 1.98 0.27 2.03
H -2.08 0.75 1.49
H -1.47 -0.04 2.94
H -1.59 -1.32 0.16
H -1.05 -2.14 1.63
H -2.73 -1.64 1.47

21
transition state, 2.17 eV above the reactant
C 0.79 -0.51 -2.96
C 0.26 0.72 -2.22
C 0.20 0.52 -0.75
C 0.47 1.01 0.39
N 0.20 1.05 1.64
C 1.25 0.63 2.57
C -1.32 -0.25 1.85
C -1.58 -0.93 0.65
H 1.81 -0.73 -2.64
H 0.18 -1.38 -2.75
H 0.80 -0.34 -4.03
H -0.75 0.95 -2.58
H 0.87 1.59 -2.44
H 0.81 0.56 3.57
H 1.70 -0.32 2.30
H 2.03 1.39 2.60
H -1.99 0.52 2.18
H -0.80 -0.78 2.64
H -0.68 -0.37 -0.23
H -1.27 -1.96 0.57
H -2.51 -0.70 0.13

21
product, +0.33 eV relative to the reactant
C 1.16 -0.19 -2.94
C 0.39 0.91 -2.21
C -0.16 0.45 -0.89
C 0.20 0.96 0.26
N 0.48 1.51 1.32
C 1.60 1.03 2.13
C -1.79 -0.92 2.22
C -2.43 -1.76 1.40
H 2.01 -0.52 -2.34
H 0.52 -1.05 -3.12
H 1.53 0.16 -3.90
H -0.44 1.25 -2.84
H 1.03 1.78 -2.05
H 1.22 0.75 3.11
H 2.10 0.17 1.68
H 2.31 1.84 2.26
H -2.03 0.13 2.25
H -0.99 -1.26 2.87
H -0.88 -0.36 -0.86
H -2.18 -2.81 1.37
H -3.22 -1.41 0.76

Bond lengths, start to saddle to product (Å; atoms in order): N5-C7 1.46, 2.01, 3.44; C8-H19 1.09, 1.37, 3.08; C3-H19 3.28, 1.36, 1.08


CC1(C)C=NC1OCN → CC(C)=C/N=C/OCN (ring opening)

21
reactant, positions in Å
C -0.79 0.55 1.74
C 0.47 -0.10 1.19
C 1.73 0.56 1.74
C 0.47 -1.61 1.17
N 0.40 -1.83 -0.09
C 0.46 -0.35 -0.35
O -0.63 0.17 -1.02
C -0.62 -0.18 -2.41
N -1.74 0.36 -3.09
H -0.81 1.60 1.48
H -1.68 0.08 1.33
H -0.81 0.46 2.82
H 1.77 0.46 2.82
H 2.62 0.10 1.32
H 1.73 1.62 1.50
H 0.52 -2.36 1.96
H 1.40 -0.10 -0.85
H 0.30 0.21 -2.86
H -0.62 -1.27 -2.50
H -2.60 -0.02 -2.72
H -1.77 1.36 -2.99

21
transition state, 1.27 eV above the reactant
C -0.66 0.60 1.52
C 0.61 -0.21 1.36
C 1.83 0.47 1.94
C 0.53 -1.63 1.35
N -0.16 -2.07 0.31
C 0.02 -0.99 -0.51
O -1.00 -0.55 -1.25
C -0.63 0.08 -2.50
N -1.69 0.84 -3.04
H -0.62 1.51 0.93
H -1.54 0.04 1.23
H -0.77 0.90 2.57
H 1.70 0.67 3.01
H 2.73 -0.12 1.80
H 1.98 1.44 1.46
H 1.02 -2.31 2.04
H 1.01 -0.81 -0.92
H 0.23 0.74 -2.30
H -0.33 -0.70 -3.20
H -2.49 0.25 -3.24
H -1.98 1.57 -2.41

21
product, -0.43 eV relative to the reactant
C -0.31 1.04 1.35
C 0.77 0.06 1.70
C 1.69 0.48 2.80
C 0.91 -1.15 1.12
N 0.09 -1.69 0.12
C 0.01 -1.06 -0.96
O -0.77 -1.49 -1.97
C -0.98 -0.53 -3.02
N -1.97 0.44 -2.75
H 0.09 1.89 0.81
H -1.10 0.58 0.75
H -0.77 1.43 2.26
H 1.14 0.71 3.71
H 2.42 -0.30 3.03
H 2.24 1.38 2.53
H 1.66 -1.83 1.49
H 0.56 -0.14 -1.17
H -0.03 -0.03 -3.24
H -1.27 -1.13 -3.88
H -2.86 0.01 -2.53
H -1.71 1.05 -1.99

Bond lengths, start to saddle to product (Å; atoms in order): C2-C6 1.56, 2.11, 2.99


CC/C(=C(\C)O)[N+]1(C)[BH2-]C1 → C.CCC(=C=O)[N+]1(C)[BH2-]C1 (loss of methane)

26
reactant, positions in Å
B 1.22 -0.75 -1.95
C 2.08 -0.52 -0.66
N 0.66 -0.95 -0.46
C 0.49 -2.32 0.02
C -0.27 -0.02 0.15
C -1.46 0.40 -0.67
C -1.35 1.82 -1.23
C -0.05 0.38 1.41
C -0.92 1.31 2.19
O 1.06 -0.08 2.08
H 0.77 0.20 -2.51
H 1.30 -1.79 -2.54
H 2.78 -1.25 -0.26
H 2.25 0.48 -0.27
H -0.53 -2.65 -0.20
H 0.66 -2.37 1.10
H 1.19 -2.96 -0.50
H -1.54 -0.30 -1.50
H -2.37 0.31 -0.08
H -0.47 1.91 -1.87
H -2.23 2.07 -1.83
H -1.27 2.55 -0.43
H -0.37 2.22 2.45
H -1.25 0.83 3.11
H -1.80 1.60 1.63
H 1.10 0.34 2.93

26
transition state, 3.96 eV above the reactant
B 1.18 -0.74 -2.03
C 2.13 -0.54 -0.80
N 0.72 -0.96 -0.50
C 0.58 -2.34 -0.02
C -0.15 -0.03 0.19
C -1.45 0.34 -0.46
C -1.45 1.69 -1.17
C 0.30 0.30 1.41
C -0.87 1.39 2.27
O 1.33 0.06 2.14
H 0.69 0.22 -2.54
H 1.20 -1.77 -2.64
H 2.84 -1.28 -0.47
H 2.34 0.44 -0.40
H -0.45 -2.66 -0.14
H 0.87 -2.40 1.03
H 1.22 -2.98 -0.62
H -1.67 -0.44 -1.18
H -2.26 0.32 0.28
H -0.69 1.71 -1.95
H -2.42 1.87 -1.63
H -1.25 2.51 -0.49
H -0.59 1.84 3.24
H -1.72 0.74 2.44
H -1.04 2.20 1.57
H 0.30 0.97 2.54

26
product, +0.83 eV relative to the reactant
B 1.48 -0.80 -2.29
C 2.50 -0.90 -1.09
N 1.05 -1.12 -0.77
C 0.69 -2.50 -0.41
C 0.36 -0.13 0.02
C -1.05 0.27 -0.34
C -1.16 1.67 -0.94
C 1.01 0.41 1.04
C -2.08 1.73 2.97
O 1.57 0.92 1.91
H 1.14 0.29 -2.65
H 1.33 -1.74 -3.00
H 3.08 -1.80 -0.89
H 2.90 -0.02 -0.61
H -0.39 -2.62 -0.48
H 1.03 -2.72 0.61
H 1.17 -3.17 -1.12
H -1.40 -0.47 -1.06
H -1.70 0.19 0.53
H -0.55 1.75 -1.83
H -2.19 1.90 -1.20
H -0.81 2.42 -0.22
H -2.33 2.28 3.88
H -2.68 0.83 2.93
H -2.28 2.35 2.11
H -1.02 1.47 2.99

Changing bonds at start, saddle and product (Å; atoms numbered as listed): C8-C9 1.49, 1.83, 3.87; O10-H26 0.96, 1.43, 2.86; C9-H26 2.36, 1.28, 1.09